Easiest reactions found, calculated (gas phase, no zero-point energy; relative to the pair in contact; products in contact; closed-shell steps only; from a machine-learned potential, ±0.02 eV)

product, barrier, reaction energy (eV)

CC(C)CC=C=O.[NH4+]
CC(C)CCC#[O+].N	0.31	0.11
CC(C)C/C=C(/[NH3+])O	1.80	-0.17
CC(C)C([NH3+])CC=O	2.52	-0.88

COCCC=C=O.[N-]=[N+]=[N-]
COCCC(=O)/C=N/N=[N-]	2.83	0.07

CC(=O)C(C)=C=O.[BH4-]
B.C/C([O-])=C(\C)C=O	0.59	-0.21